Calculated reactions, lowest barriers found (gas phase, electronic energies; products apart; ±0.03 eV)

product, barrier, reaction energy (eV)

# O=C1CCOC2=NCC12
C=NC1=CC(=O)CCO1	1.13	-0.54  (ring opening)
C=CC(=O)C1CNC1=O	2.58	-0.71
C=CC(=O)CCOC#N	2.85	0.10
OC1=CCOC2=NCC12	3.09	0.46  ([1,3] hydrogen shift)
C=CC(=O)C1CN=C1O	3.17	0.09
O=C1CCOC2=C1CN2	3.40	0.04
# CC1(CO)C=C(O)NC1
CC1(CO)C=C([O-])[NH2+]C1	1.95	0.53  ([1,3] hydrogen shift)
CC1(CO)CNC(=O)C1	2.14	-1.09  ([1,3] hydrogen shift)
C=O.CC1=CC(O)NC1	2.57	0.99  (loss of formaldehyde)
C.OCC1=CC(O)=NC1	3.23	0.20  (loss of methane)
CC1(CO)C=C([OH2+])[N-]C1	3.50	3.31  ([1,3] hydrogen shift)
C=O.CC1C=C(O)NC1	4.09	0.99  (loss of formaldehyde)
C=N/C(O)=C\C(C)CO	4.76	0.69
# C=C(CO)/C(=C/C)C(=O)C=S
C/C=C1\C(=O)[C@@H]2C[C@@]1(CO)S2	1.08	-0.70
C/C=C1\C(=O)CSC\C1=C\O	1.46	-1.12
C=C/C(C(=C)CO)=C(\O)C=S	1.47	-0.15  ([1,5] hydrogen shift)
C=C=C(CC)C(=O)C=S.C=O	2.64	1.31  (loss of formaldehyde)
C=C/C(C(=O)C=S)=C(\C)CO	3.02	0.02  ([1,5] hydrogen shift)